[3,3] sigmatropic shift: 6 computed examples (gas phase, no zero-point energy; closed-shell steps only; from a machine-learned potential)

barrier, reaction energy in kJ/mol
O=NC1(Cl)CC=C(O)C1=S | C=CC1(O)ON=C(Cl)C1=S | 189 ± 9 | -1 ± 3
C=CCSC(C)=O | C=CCOC(C)=S | 190 ± 2 | +55 ± 2
C#CCSC(C)=O | C=C=COC(C)=S | 192 ± 2 | +59 ± 2
C#CCSC(=O)CCOC | C=C=COC(=S)CCOC | 199 ± 3 | +66 ± 3
O=C(CO)SCc1ccco1 | C=C1OC=CC1OC(=S)CO | 214 ± 3 | +118 ± 3
CSC(=O)COc1ccccc1 | C=C(OC1C=CC=CC1=O)SC | 258 ± 4 | +170 ± 4